Calculated reaction energies (gas phase, no zero-point energy; reactants and products apart; closed-shell steps only)

product, reaction energy (kcal/mol)

**C1CC2=C(OO2)S1**
O=C1CCSC1=O	-117.9 ± 0.5


**CC[Si](C)(CC)C(N)(Br)CCl**
Br.CC[Si](C)(CC)/C(N)=C/Cl	17.0 ± 0.8
CC[C@@](N)(CCl)[Si@@](C)(Br)CC	-24.1 ± 0.8
CC[Si](C)(CC)CC(=N)Br.Cl	8.4 ± 0.8
CC[Si](C)(CC)C(=N)Br.CCl	17.5 ± 0.8
C/C=[Si](\C)C(N)(Br)CCl.CC	51.4 ± 0.8


**CC(=O)C/C=C/C(C=O)C(C)C**
CC(=O)/C=C\[C@@H]1[C@H](O)[C@H]1C(C)C	13.6 ± 0.5
C/C(O)=C/C=C/C(C=O)C(C)C	4.8 ± 0.5
CC(=O)CC/C=C(/C=O)C(C)C	-5.2 ± 0.5


**C=CCOCOCC(F)(F)F**
C=CC.O=COCC(F)(F)F	-10.5 ± 0.8
C=CCOCC(F)(F)F.C=O	17.2 ± 0.8
C=CCOC.O=CC(F)(F)F	20.8 ± 0.8
C=CCOCOC=C(F)F.F	37.3 ± 0.8
C=C=C.OCOCC(F)(F)F	25.6 ± 0.8
C=CCOCOC(F)(F)CF	6.4 ± 0.8


**C=C/C=C/OC.COCOCS**
C/C=C\[C@@H](OC)[C@@H](OC)OCS	-18.0 ± 0.8


**COCOCc1ccc(C#N)cc1**
C=C1C=CC(C#N)=CC1.COC=O	19.2 ± 0.9
C=O.COCc1ccc(C#N)cc1	17.1 ± 0.9


**CO/C=[S+]/C**
C=[S+]COC	22.9 ± 0.3
C[OH+][C]SC	64.5 ± 0.4


**CCCOCOCCCl**
C=COCOCCC.Cl	18.9 ± 0.6
C=CC.OCOCCCl	15.8 ± 0.6
CCCOC.O=CCCl	14.5 ± 0.6
C=CCl.CCCOCO	18.5 ± 0.6
C=C.COCOCCCl	28.5 ± 0.6
CCC.O=COCCCl	-10.4 ± 0.6


**C=CC(=C)OC.COCOCO**
C=CC(C)(OC)OCOCOC	-11.7 ± 0.5
CO/C(C)=C/CC(OC)OCO	-23.9 ± 0.5
C=CC(C)(COCOCO)OC	-15.9 ± 0.5
C=C(CCOCOCOC)OC	-10.1 ± 0.5
C=C(OC)C(CO)COCOC	-14.8 ± 0.5
C=C(CCC(OC)OCO)OC	-24.2 ± 0.5


**O=CC/C=C\O**
O=C[C@@H]1C[C@@H]1O	8.4 ± 0.3
O=CCCC=O	-7.0 ± 0.2
C=CC=O.C=O	23.8 ± 0.2
OC1CC=CO1	-3.9 ± 0.2


**O=NC(=O)C(Cl)Cl**
O=NC(Cl)Cl.[C-]#[O+]	-2.5 ± 2.1
O=C=CCl.O=NCl	18.4 ± 2.1
O=N[C@@]1(Cl)O[C@H]1Cl	16.9 ± 2.1
O=NC(O)=C(Cl)Cl	-3.1 ± 2.1


**O=CC(Cl)/C=C/CCl**
O[C@@H]1[C@@H](Cl)[C@@H]1/C=C\Cl	16.6 ± 0.6
O[C@@H]1[C@@H](Cl)[C@@H]1/C=C/Cl	17.3 ± 0.6
C=C/C=C(/Cl)C=O.Cl	11.7 ± 0.6
Cl.O=C/C=C\C=C/Cl	10.8 ± 0.6
ClCC1C=C(Cl)CO1	-2.2 ± 0.6
Cl.O=C=C/C=C/CCl	10.9 ± 0.6
O/C=C(Cl)\C=C\CCl	2.9 ± 0.6
C#CCCl.O/C=C/Cl	48.6 ± 0.6